Isomers by computed energy, kcal/mol (electronic energies, gas phase; best shapes found; from a machine-learned potential, ±0.6 kcal/mol)

C[SiH2]C(C)(C)C < CC(C)(C)C[SiH3] < CC(C)CC[SiH3]
0.0, 7.7, 9.5

CCC#CC(C)(N)CC=O < CCC1=C=C(C)NCCO1 < C=COC(=C=C(C)N)CC
0.0, 11.2, 11.6

COC1=C[SiH2]CC1(C)O < CO/C(=C/[SiH2]C)C(C)=O < CO/C=C/[SiH2]CC(C)=O < CO[C@@]12C[SiH2]C[C@]1(C)O2
0.0, 3.0, 5.2, 10.1

CS(=O)[SiH2]COC(F)(F)F < C[S+](O)[SiH-]COC(F)(F)F < [CH2-][S+](O)[SiH2]COC(F)(F)F
0.0, 17.0, 20.9

C=C[SiH](C)F < C=CC[SiH2]F < C=C[SiH2]CF < FCC1C[SiH2]1 < C[C@@H]1[SiH2][C@H]1F
0.0, 10.9, 63.6, 71.4, 78.9

C=C1[C@@H](C)C=N[C@@]1(C)O < C=C(C(C)=O)C(C)C=N < C=CC(C)/C=N\C(C)=O
0.0, 4.0, 4.3